Calculated relative energies of isomers, kJ/mol (gas phase, no zero-point energy; best shapes found; ±3 kJ/mol)

| isomer | energy |
|---|---|
| CC1(O)COS/C1=N/O | 0 |
| CC(O)(CO)C(=S)N=O | 67 |
| C[C@@]1(O)COS[C@H]1N=O | 78 |
| CC1(O)CON(O)C1=S | 89 |

| isomer | energy |
|---|---|
| CN[C@@H](O)CP1S[C@H]1C | 0 |
| C=CP(S)CC(O)NC | 33 |
| CN[C@@H](O)/C=P/[C@H](C)S | 99 |

| isomer | energy |
|---|---|
| CCN1BCN=C(C)C1=O | 0 |
| C=C1C(=O)N(CC)[BH-]2C[NH+]21 | 76 |
| C=C1C(=O)N(CC)[BH2-][N+]1=C | 93 |
| BN(CC)C(=O)C(=C)N=C | 164 |

| isomer | energy |
|---|---|
| CCN1CC(=O)NC=C=N1 | 0 |
| C=C=NC1(C/N=C/C)NO1 | 143 |
| C#CN1N(CC)CC12NO2 | 343 |